Easiest reactions found, calculated (gas phase, electronic energies; reactants and products apart; closed-shell steps only; machine-learned potential)

reactant: CO[C@]1(C)C[C@H](O)CS1
product: C=C(CC(O)CS)OC
barrier: 253 ± 3 kJ/mol
reaction energy: 73 ± 3 kJ/mol

reactant: CO[C@]1(C)C[C@H](O)CS1
product: COC(C)(C)SCC=O
barrier: 375 ± 3 kJ/mol
reaction energy: 52 ± 3 kJ/mol

reactant: CO[C@]1(C)C[C@H](O)CS1
product: COC(C)(CC=O)SC
barrier: 387 ± 3 kJ/mol
reaction energy: 66 ± 3 kJ/mol

---

reactant: CCCC(C)(F)CSCC
product: C=C(CCC)CSCC.F
barrier: 233 ± 3 kJ/mol
reaction energy: 70 ± 3 kJ/mol

reactant: CCCC(C)(F)CSCC
product: CCC/C(C)=C\SCC.F
barrier: 240 ± 3 kJ/mol
reaction energy: 58 ± 3 kJ/mol

reactant: CCCC(C)(F)CSCC
product: CC/C=C(\C)CSCC.F
barrier: 259 ± 3 kJ/mol
reaction energy: 70 ± 3 kJ/mol

reactant: CCCC(C)(F)CSCC
product: C=C.CCCC(C)(F)CS
barrier: 322 ± 3 kJ/mol
reaction energy: 108 ± 3 kJ/mol

---

reactant: CCSC(C)(C)C(C)=C(C)C
product: CC(C)=C(C)C(C)C.CC=S
barrier: 173 ± 3 kJ/mol
reaction energy: 69 ± 3 kJ/mol

reactant: CCSC(C)(C)C(C)=C(C)C
product: C=C(C)C(C)=C(C)C.CCS
barrier: 245 ± 9 kJ/mol
reaction energy: 65 ± 3 kJ/mol

reactant: CCSC(C)(C)C(C)=C(C)C
product: CCSCC(C)C(C)=C(C)C
barrier: 364 ± 3 kJ/mol
reaction energy: -7 ± 3 kJ/mol

---

reactant: CCC(N)(O)N=S
product: C=C.N/C(O)=N/S
barrier: 104 ± 9 kJ/mol
reaction energy: -9 ± 9 kJ/mol

reactant: CCC(N)(O)N=S
product: CCC(=O)N=S.N
barrier: 169 ± 9 kJ/mol
reaction energy: 34 ± 9 kJ/mol

reactant: CCC(N)(O)N=S
product: CC/C(N)=N\SO
barrier: 179 ± 9 kJ/mol
reaction energy: -60 ± 9 kJ/mol

reactant: CCC(N)(O)N=S
product: CCC(N)=O.N=S
barrier: 213 ± 9 kJ/mol
reaction energy: 8 ± 9 kJ/mol

reactant: CCC(N)(O)N=S
product: CCC1(O)NN1S
barrier: 215 ± 9 kJ/mol
reaction energy: 81 ± 9 kJ/mol

---

reactant: FC1=CC(F)O1.FC1C/C1=C/Cl
product: FC1=C([C@H](Cl)[C@@]2(F)C[C@H](F)O2)C1
barrier: 204 ± 4 kJ/mol
reaction energy: -109 ± 4 kJ/mol

---

reactant: C#COCPC.O=c1ooc(S)c1Cl
product: C=C(OCPC)C1(Cl)C(=O)OOC1=S
barrier: 36 ± 4 kJ/mol
reaction energy: -200 ± 4 kJ/mol

reactant: C#COCPC.O=c1ooc(S)c1Cl
product: CPCO/C=C/C1(Cl)C(=O)OOC1=S
barrier: 107 ± 4 kJ/mol
reaction energy: -204 ± 4 kJ/mol